Loss of hydrogen cyanide: 6 computed examples (electronic energies, gas phase; products apart; closed-shell steps only)

barrier, reaction energy in kJ/mol
C[C@]1(O)ON=C[Si@@H]1N=O>>C#N.C[C@]1(O)O[Si@@H]1N=O  184 ± 9  -75 ± 9
C=NC(F)(F)C(N)=S>>C#N.NC(S)=C(F)F  244 ± 2  127 ± 2
C=NC(/C=C\F)(CO)N=C>>C#N.C=N/C(=C\CF)CO  205 ± 3  6 ± 3
C=NC(C)=C=CO>>C#N.CC#CCO  190 ± 2  22 ± 2
N=CC1=C(F)CC(F)O1>>C#N.FC1=COC(F)C1  443 ± 3  58 ± 3
CCC(C)/C=N/C=N>>C#N.CCC(C)C=N  257 ± 3  47 ± 2